Isomers by computed energy, kcal/mol (electronic energies, gas phase; best shapes found; from a machine-learned potential)

C[C@]1(CN)P[C@@H]1OCCC=N < C=C(CN)C(P)OCCC=N < C[C@]1([C@H](P)OCCC=N)CN1 < C[C@]1([C@@H](P)OCCC=N)CN1
0.0, 7.0 ± 0.8, 14.3 ± 0.8, 15.2 ± 0.8

---

C=C(C)COC(=O)/C=C/C(C)=O < C=C(C)COC(=O)/C=C/C1CO1 < C=C1CO[C@](O)(/C=C/[C@@H]2CO2)C1
0.0, 27.8 ± 0.5, 37.6 ± 0.5

---

CCCC(=O)C(C)(C)C < CCCC(=O)CC(C)C < CC/C=C(\O)C(C)(C)C < CCCC1(O)CC1(C)C
0.0, 0.6 ± 0.4, 10.7 ± 0.4, 22.3 ± 0.4

---

NC(F)(O/C=C/S)C(=O)O < NC(F)(OCC=S)C(=O)O < NC1(F)OCCSOC1=O
0.0, 0.8 ± 0.7, 7.7 ± 0.7